Partners for C=CF: lowest computed barriers found (electronic energies, gas phase; relative to separate molecules)

| partner | products | barrier (kJ/mol) | reaction energy (kJ/mol) |
|---|---|---|---|
| hydrogen fluoride | CC(F)F | 187 ± 1 | -101 ± 1 |
| furan | F[C@@H]1C[C@@H]2C=C[C@H]1O2 | 105 ± 2 | -58 ± 2 |
| methanol | COC(C)F | 205 ± 1 | -121 ± 1 |
| ethanol | CCOC(C)F | 206 ± 2 | -121 ± 2 |
| methylamine | CNC(C)F | 190 ± 1 | -128 ± 1 |
| nitrone | CN1CCC(F)O1 | 53 ± 2 | -167 ± 2 |